[R]C1CO1 with hydrogen chloride: calculated barriers for 10 substituents R (electronic energies, gas phase; relative to separate molecules; lowest routes found; from a machine-learned potential)

R = bromo: BrC1CO1.Cl → OCC(Cl)Br

| R | barrier (kcal/mol) | reaction energy (kcal/mol) |
|---|---|---|
| mercapto | 17.2 ± 0.4 | -31.2 ± 0.3 |
| acetoxy | 19.1 ± 0.6 | -29.2 ± 0.6 |
| 4-fluorophenyl | 25.1 ± 0.8 | -29.7 ± 0.8 |
| 4-pyridyl | 28.3 ± 0.7 | -29.2 ± 0.7 |
| methyl | 28.9 ± 0.4 | -31.4 ± 0.3 |
| bromo | 34.1 ± 0.4 | -29.9 ± 0.3 |
| carbamoyl | 34.4 ± 0.5 | -30.4 ± 0.5 |
| H | 34.6 ± 0.3 | -32.6 ± 0.3 |
| fluoromethyl | 34.7 ± 0.4 | -31.8 ± 0.4 |
| fluoro | 35.4 ± 0.3 | -27.7 ± 0.3 |